[R]C1(C)OCCO1 (loss of acetaldehyde): computed barriers against R (gas phase, electronic energies; products apart; closed-shell steps only; lowest routes found; from a machine-learned potential)

R = 2-thienyl: CC1(c2cccs2)OCCO1 → CC(=O)c1cccs1.CC=O

| R | barrier (kJ/mol) | reaction energy (kJ/mol) |
|---|---|---|
| fluoro | 310 ± 2 | +17 ± 2 |
| difluoromethyl | 341 ± 3 | +39 ± 3 |
| methoxy | 351 ± 1 | -22 ± 1 |
| dimethylphosphino | 335 ± 3 | +16 ± 3 |
| cyano | 340 ± 2 | +37 ± 2 |
| isopropyl | 349 ± 2 | +24 ± 2 |
| tert-butyl | 347 ± 2 | +24 ± 2 |
| 4-aminophenyl | 344 ± 4 | +11 ± 4 |
| acetoxy | 350 ± 2 | +23 ± 2 |
| silyl | 326 ± 2 | +27 ± 2 |
| trifluoromethoxy | 345 ± 3 | +8 ± 3 |
| 4-pyridyl | 343 ± 4 | +23 ± 4 |
| propargyl | 348 ± 2 | +28 ± 2 |
| hydroxy | 282 ± 1 | -21 ± 1 |
| aminomethyl | 343 ± 3 | +23 ± 2 |
| acetamido | 355 ± 3 | -12 ± 3 |
| amino | 267 ± 2 | -23 ± 2 |
| methyl | 301 ± 1 | +23 ± 1 |
| allyl | 346 ± 2 | +27 ± 2 |
| carboxymethyl | 346 ± 2 | +25 ± 2 |
| hydroxymethyl | 337 ± 2 | +20 ± 1 |
| 2-oxopropyl | 341 ± 2 | +23 ± 2 |
| vinyl | 340 ± 1 | +16 ± 1 |
| cyanomethyl | 344 ± 3 | +32 ± 3 |
| fluoromethyl | 341 ± 2 | +29 ± 2 |
| carbamoyl | 346 ± 3 | +18 ± 3 |
| 2-thienyl | 343 ± 3 | +10 ± 3 |
| trifluoromethyl | 341 ± 3 | +48 ± 3 |